Calculated reaction path (gas phase, electronic energies; machine-learned potential, ±3 kJ/mol)

CC(=N)[C@@H]1NC(=N)C[C@]1(C)Cl → CC(=N)[C@@H]1N=C(N)C[C@]1(C)Cl ([1,3] hydrogen shift)

23
reactant, positions in Å
C 2.182 -0.611 1.397
C 1.446 -1.015 0.153
N 1.585 -2.116 -0.471
C 0.452 -0.041 -0.447
N 0.591 1.322 0.012
C -0.592 2.024 -0.049
N -0.648 3.289 0.082
C -1.686 1.015 -0.328
C -1.028 -0.346 -0.115
C -1.611 -1.482 -0.920
Cl -1.184 -0.765 1.638
H 2.717 -1.465 1.807
H 1.496 -0.212 2.139
H 2.903 0.174 1.168
H 2.242 -2.721 0.019
H 0.542 -0.131 -1.536
H 1.441 1.841 -0.131
H -1.612 3.603 0.037
H -2.568 1.166 0.288
H -1.972 1.107 -1.379
H -1.567 -1.237 -1.980
H -2.649 -1.646 -0.637
H -1.043 -2.394 -0.754

23
transition state, 207 kJ/mol above the reactant
C 2.152 -0.592 1.443
C 1.428 -1.063 0.219
N 1.561 -2.200 -0.342
C 0.457 -0.107 -0.439
N 0.579 1.274 -0.008
C -0.584 1.892 -0.106
N -0.338 3.187 -0.133
C -1.726 0.955 -0.332
C -1.048 -0.417 -0.159
C -1.608 -1.526 -1.018
Cl -1.249 -0.898 1.575
H 2.744 -1.401 1.867
H 1.446 -0.223 2.184
H 2.807 0.240 1.186
H 2.212 -2.780 0.185
H 0.597 -0.207 -1.520
H 0.907 2.572 -0.029
H -1.034 3.862 0.144
H -2.567 1.101 0.341
H -2.079 1.072 -1.359
H -1.535 -1.240 -2.069
H -2.653 -1.706 -0.770
H -1.035 -2.438 -0.868

23
product, -16 kJ/mol relative to the reactant
C 2.217 -0.682 1.356
C 1.428 -1.164 0.178
N 1.472 -2.335 -0.323
C 0.494 -0.181 -0.493
N 0.767 1.213 -0.152
C -0.352 1.831 -0.121
N -0.465 3.184 0.047
C -1.568 0.989 -0.410
C -1.010 -0.414 -0.197
C -1.651 -1.516 -1.006
Cl -1.223 -0.810 1.561
H 2.776 -1.504 1.798
H 1.553 -0.248 2.102
H 2.901 0.104 1.044
H 2.105 -2.924 0.216
H 0.622 -0.320 -1.573
H 0.373 3.636 0.373
H -1.311 3.512 0.478
H -2.432 1.214 0.213
H -1.850 1.121 -1.458
H -1.570 -1.277 -2.066
H -2.703 -1.619 -0.746
H -1.138 -2.457 -0.825

Bond lengths, start to saddle to product (Å; atoms in order): N5–H17 1.01, 1.34, 2.51; N7–H17 2.55, 1.39, 1.01


N[C@@H]1S[C@H]1O → [NH2+]=CC(O)[S-] (ring opening)

10
reactant, positions in Å
N -0.979 0.665 -1.165
C 0.091 -0.027 -0.564
S -0.164 -1.678 0.306
C 0.266 -0.009 0.892
O 1.505 0.194 1.472
H -1.817 0.614 -0.600
H -1.194 0.299 -2.081
H 1.000 -0.024 -1.151
H -0.501 0.487 1.472
H 2.104 -0.472 1.123

10
transition state, 96 kJ/mol above the reactant
N -0.970 0.410 -1.223
C 0.138 0.446 -0.572
S -0.493 -1.722 0.740
C 0.240 -0.080 0.810
O 1.608 -0.049 1.175
H -1.698 -0.173 -0.797
H -1.047 0.729 -2.175
H 1.011 0.871 -1.054
H -0.314 0.588 1.480
H 1.835 -0.975 1.317

10
product, 72 kJ/mol relative to the reactant
N -0.744 0.137 -1.331
C 0.058 0.675 -0.504
S -0.867 -1.423 0.935
C 0.154 0.034 0.865
O 1.558 -0.199 1.012
H -1.191 -0.747 -0.827
H -0.832 0.440 -2.290
H 0.684 1.514 -0.777
H -0.142 0.778 1.608
H 1.632 -1.160 1.011

Changing bonds at start, saddle and product (Å; atoms numbered as listed): C2–S3 1.88, 2.61, 2.71


C=CC(CNC)N(C)O → C=CC(CNC)N=C.O (loss of water)

23
reactant, positions in Å
C 1.139 -1.898 1.546
C 1.110 -1.185 0.423
C -0.126 -0.573 -0.163
C -0.056 0.949 -0.024
N 0.005 1.320 1.377
C 0.125 2.756 1.556
N -0.204 -0.949 -1.581
C -1.398 -0.429 -2.231
O -0.400 -2.379 -1.583
H 0.231 -2.112 2.094
H 2.066 -2.290 1.941
H 2.028 -0.981 -0.121
H -1.011 -0.935 0.375
H -0.955 1.407 -0.439
H 0.801 1.319 -0.608
H 0.789 0.852 1.811
H 0.973 3.197 1.014
H 0.235 2.983 2.614
H -0.784 3.242 1.201
H -1.474 -0.891 -3.210
H -2.305 -0.649 -1.658
H -1.297 0.645 -2.359
H 0.436 -2.710 -1.919

23
transition state, 244 kJ/mol above the reactant
C 1.125 -1.671 1.554
C 1.069 -1.131 0.339
C -0.126 -0.408 -0.191
C 0.117 1.114 -0.186
N 0.242 1.592 1.177
C 0.527 3.017 1.222
N -0.348 -0.762 -1.578
C -1.650 -0.691 -1.985
O -0.791 -2.759 -1.287
H 0.274 -1.635 2.221
H 2.017 -2.169 1.908
H 1.919 -1.179 -0.332
H -1.006 -0.614 0.428
H -0.739 1.611 -0.645
H 0.996 1.335 -0.808
H 0.987 1.080 1.635
H 1.409 3.305 0.635
H 0.682 3.324 2.255
H -0.328 3.568 0.833
H -1.778 -0.509 -3.047
H -1.819 -1.900 -1.816
H -2.362 -0.201 -1.319
H -0.494 -3.625 -0.959

23
product, -111 kJ/mol relative to the reactant
C 0.951 -1.692 1.041
C 0.930 -0.943 -0.062
C -0.196 -0.028 -0.439
C 0.210 1.432 -0.235
N 0.436 1.716 1.169
C 0.848 3.095 1.379
N -0.489 -0.217 -1.856
C -1.660 -0.609 -2.141
O -1.614 -3.295 -0.357
H 0.117 -1.697 1.730
H 1.805 -2.311 1.282
H 1.773 -0.946 -0.745
H -1.067 -0.236 0.194
H -0.606 2.066 -0.587
H 1.083 1.647 -0.870
H 1.150 1.091 1.521
H 1.725 3.384 0.786
H 1.071 3.255 2.432
H 0.027 3.757 1.106
H -1.919 -0.766 -3.182
H -0.719 -2.956 -0.263
H -2.422 -0.812 -1.386
H -1.505 -4.241 -0.464

Changing bonds at start, saddle and product (Å; atoms numbered as listed): N7–O9 1.44, 2.07, 3.60; C8–H21 1.10, 1.23, 3.15; O9–H21 2.57, 1.44, 0.96